[1,3] shift of a group, calculated reaction energy and barrier (gas phase, no zero-point energy; closed-shell steps only; machine-learned potential)

(reaction energy, barrier; kcal/mol)
O=C(F)C#C/N=C1\CN1 → O=C=C=C(F)/N=C1\CN1: 4 ± 1, 43 ± 1
S=C=NC1(Br)C=C1 → S=C1C=CC(Br)=N1: -35 ± 1, 44 ± 2
CC1=C[C@@H]2CO[C@H]1O2 → C[C@]12C=CCO[C@H]1O2: 4 ± 1, 47 ± 1
ClCC1=CCC1 → C=C1CCC1Cl: -3 ± 1, 51 ± 1
CSC1C=C(C#N)C1 → CSC1(C#N)C=CC1: 3 ± 1, 62 ± 2
CS(=O)(=O)C1C=C(C(F)F)C1 → CS(=O)(=O)C1(C(F)F)C=CC1: 0 ± 1, 63 ± 2
C#C[C@@H]1OC[C@@H]1OCO → OCOC1C=C=COC1: 4 ± 1, 71 ± 1
C=Nc1c(C)s[nH]c1=O → C=NC1(C(C)=S)NC1=O: 44 ± 1, 71 ± 2
CN1OC(F)NC1=O → COC1=NOC(F)N1: 18 ± 1, 80 ± 1
C#CCC1C=C([N+](=O)[O-])C1 → C#CCC1C=C=[N+]([O-])OC1: 34 ± 1, 88 ± 2